Calculated reactions, lowest barriers found (gas phase, no zero-point energy; products apart; machine-learned potential)

Reactant: CC1=C(Cl)C(S)=CCC1
Product: CC1=CCCC(S)=C1Cl
Barrier: 44.5 ± 0.6 kcal/mol
Reaction energy: -3.3 ± 0.6 kcal/mol

Reactant: CC1=C(Cl)C(S)=CCC1
Product: CC1CC=CC(S)=C1Cl
Barrier: 45.7 ± 0.6 kcal/mol
Reaction energy: -1.7 ± 0.6 kcal/mol

Reactant: CC1=C(Cl)C(S)=CCC1
Product: CC1=C(Cl)C(=S)CCC1
Barrier: 53.7 ± 0.6 kcal/mol
Reaction energy: -6.1 ± 0.6 kcal/mol

Reactant: CC1=C(Cl)C(S)=CCC1
Product: C=C1CCCC(S)=C1Cl
Barrier: 66.2 ± 0.6 kcal/mol
Reaction energy: -3.4 ± 0.6 kcal/mol

Reactant: CC1=C(Cl)C(S)=CCC1
Product: C=C/C(S)=C(/Cl)C(=C)C
Barrier: 67.9 ± 2.1 kcal/mol
Reaction energy: 19.6 ± 0.6 kcal/mol

Reactant: CC1=C(Cl)C(S)=CCC1
Product: SC1=CCC[C@H]2C[C@@]12Cl
Barrier: 71.6 ± 2.1 kcal/mol
Reaction energy: 10.5 ± 0.6 kcal/mol

Reactant: OOC1(Br)CCO1
Product: O=C1CCO1.OBr
Barrier: 37.8 ± 2.1 kcal/mol
Reaction energy: -34.0 ± 0.5 kcal/mol

Reactant: OOC1(Br)CCO1
Product: C=C(Br)OO.C=O
Barrier: 55.8 ± 0.6 kcal/mol
Reaction energy: 22.7 ± 0.5 kcal/mol

Reactant: OOC1(Br)CCO1
Product: BrC1=CCO1.OO
Barrier: 72.3 ± 0.5 kcal/mol
Reaction energy: 34.7 ± 0.5 kcal/mol